Computed reactions and their energies (gas phase, electronic energies; reactants and products apart; closed-shell steps only; machine-learned potential)

From CC[C@@]1(F)[C@H](C)[C@]1(F)Br
→ C/C=C(\F)C(F)(Br)CC: ΔE = -14.3 ± 0.6 kcal/mol

From CN(N)CC#C[SiH2]N
→ C=C=C[SiH2]N.C=NN: ΔE = +15.2 ± 0.6 kcal/mol
→ CN1CC([SiH2]N)=CN1: ΔE = -21.2 ± 0.6 kcal/mol
→ C=NCC#C[SiH2]N.N: ΔE = -6.5 ± 0.6 kcal/mol
→ CN1C/C(=C\[SiH2]N)N1: ΔE = -4.1 ± 0.6 kcal/mol
→ C#CCN(C)N.N=[SiH2]: ΔE = +62.5 ± 0.6 kcal/mol

From C/C(=C(/C=O)C(C)O)C(C)C
→ C/C(=C/C=O)C(C)C.CC=O: ΔE = +14.1 ± 0.4 kcal/mol
→ CC(=C=C=O)C(C)C.CCO: ΔE = +37.6 ± 0.4 kcal/mol

From C[C@]1(F)S[C@@](C)(F)[C@H]1O
→ C=C(F)[C@@H](O)[C@@](C)(F)S: ΔE = +12.2 ± 0.6 kcal/mol

From C[Si]1(N=O)CC1.OC(Br)N=S
→ C[Si]1(NOS/N=C(\O)Br)CC1: ΔE = -54.3 ± 2.1 kcal/mol

From C=C(OC)C(C)ON
→ C/C=C(/C)OC.N=O: ΔE = +27.4 ± 2.1 kcal/mol
→ C=C=C(C)ON.CO: ΔE = +33.3 ± 0.6 kcal/mol

From C[C@@H](C#CO)O[C@H](F)[C@@H](C)N
→ CC(N)C(=O)F.CC=C=CO: ΔE = -9.6 ± 0.8 kcal/mol
→ C[C@@H]1O[C@H](F)[C@@](C)(N)/C1=C\O: ΔE = -39.6 ± 0.8 kcal/mol
→ C[C@@H](N)[C@@H](F)O[C@H]1C/C1=C/O: ΔE = -0.8 ± 0.8 kcal/mol

From NCC(F)ON
→ F.N/C=C/ON: ΔE = +21.3 ± 0.4 kcal/mol
→ F.N/C=C\ON: ΔE = +18.3 ± 0.4 kcal/mol
→ FC1CN1.NO: ΔE = +36.4 ± 0.4 kcal/mol